Computed reactions, easiest found (gas phase, electronic energies; reactants and products apart; closed-shell steps only; ±0.6 kcal/mol)

# CC(C)C/C(F)=C\N
→ CC(C)CC(F)C=N: activation energy 68.1 kcal/mol   ΔE = -1.9 kcal/mol

# C[C@@H]1P[C@]1(O)P.S=C1CCNN1
→ C[C@@H]1P([C@@]2(S)CCNN2)[C@]1(O)P: activation energy 36.2 kcal/mol   ΔE = -6.0 kcal/mol
→ C[C@@H]1P(S[C@@H]2CCNN2)[C@]1(O)P: activation energy 50.8 kcal/mol   ΔE = -16.0 kcal/mol
→ C[C@@H]1P[C@]1(O)P[C@@]1(S)CCNN1: activation energy 58.5 kcal/mol   ΔE = -12.2 kcal/mol

# CC(=O)N(O)C(C)CN
→ C/C(O)=N\O.C=CCN: activation energy 59.5 kcal/mol   ΔE = 31.8 kcal/mol
→ CC(=O)/N=C(\C)CN.O: activation energy 71.5 kcal/mol   ΔE = -19.3 kcal/mol
→ CC(=O)/N=C(/C)CN.O: activation energy 71.7 kcal/mol   ΔE = -19.1 kcal/mol
→ C=C(C)N(O)C(C)=O.N: activation energy 72.2 kcal/mol   ΔE = 17.2 kcal/mol
→ C=C(O)N(O)C(C)CN: activation energy 74.5 kcal/mol   ΔE = 27.4 kcal/mol
→ C/C=N\C(C)=O.O.[CH]N: activation energy 75.6 kcal/mol   ΔE = 44.0 kcal/mol
→ C.CC1CNC(=O)N1O: activation energy 85.2 kcal/mol   ΔE = -1.7 kcal/mol